Isomers by computed energy, kJ/mol (gas phase, electronic energies; best shapes found)

| isomer | energy |
|---|---|
| CC1=CC(C)OC1=O | 0 |
| C=C/C=C(/C)C(=O)O | 52 ± 1 |
| CC(=O)CC(C)=C=O | 106 ± 1 |
| C/C=C/C1(C)OC1=O | 159 ± 1 |

---

| isomer | energy |
|---|---|
| Br/C=C/C1CCC=N1 | 0 |
| Br[C@H]1C=CN2C[C@@H]2C1 | 49 ± 2 |
| C=C/C=N\C=C/CBr | 60 ± 2 |
| C=CC/N=C\C=C\Br | 90 ± 2 |
| C=C/C=N\[C@H]1C[C@@H]1Br | 105 ± 2 |
| CC1CN1C=C=CBr | 196 ± 2 |

---

| isomer | energy |
|---|---|
| CCCCC#N | 0 |
| C=CCC1CN1 | 163 ± 2 |
| CCCC1C=N1 | 189 ± 2 |
| [CH]/N=C\CCC | 229 ± 2 |

---

| isomer | energy |
|---|---|
| C=C/C=N/N(C)C | 0 |
| C/C=C\N1CN1C | 72 ± 2 |
| C=C=CNN(C)C | 110 ± 2 |
| CN(C)N1C=CC1 | 114 ± 2 |

---

| isomer | energy |
|---|---|
| CS(=O)/N=C\C=C\[Si](C)(C)C | 0 |
| [CH2-][S+]1N=CC(C[Si](C)(C)C)O1 | 82 ± 3 |
| C[S+](O)[N-]C=C=C[Si](C)(C)C | 136 ± 3 |

---

| isomer | energy |
|---|---|
| C/N=C1/OCOC(C)OC1=O | 0 |
| C=C1OCOC(NC)C(=O)O1 | 50 ± 3 |
| CNC(=C=O)OCOC(C)=O | 82 ± 3 |

---

| isomer | energy |
|---|---|
| C#CC/N=C/C=C/c1ccncc1 | 0 |
| C1=CN2CC2=CC1c1ccncc1 | 1 ± 4 |
| C#CC(/C=C\N=C)c1ccncc1 | 19 ± 4 |

---

| isomer | energy |
|---|---|
| N#CCCCC(=O)F | 0 |
| O=C=NC1(F)CCC1 | 83 ± 2 |
| C=C(CCF)N=C=O | 83 ± 2 |
| O=C(F)NC1=CCC1 | 90 ± 2 |
| O=C(F)N=C1CCC1 | 101 ± 2 |
| O/C(F)=N\C1=CCC1 | 174 ± 2 |
| O/C(F)=N\[C@@]12C[C@@H]1C2 | 278 ± 2 |

---

| isomer | energy |
|---|---|
| C=C(N)N(C)S/C(=N\C)SO | 0 |
| C/N=C(/N)CSC(=S)N(C)O | 16 ± 3 |
| CC(=N)N(C)SC(=S)N(C)O | 22 ± 3 |
| C=C(N)N(C)SC(=S)N(C)O | 66 ± 3 |
| CN1OCC(N)N(C)SC1=S | 70 ± 3 |
| C=C(NC(=S)N(C)O)N(C)S | 90 ± 3 |
| C=C([NH-])[NH+](C)SC(=S)N(C)O | 256 ± 3 |

---

| isomer | energy |
|---|---|
| O=C1COC(S)=C1[SiH2]CO | 0 |
| O=C(S)[C@H]1[SiH2]CO[C@]12CO2 | 89 ± 3 |
| O/C(S)=C1/[SiH2]COC12CO2 | 128 ± 3 |
| O=C(S)/C([SiH2]CO)=C1\CO1 | 145 ± 3 |
| OC[SiH2]/C(C(O)=S)=C1/CO1 | 148 ± 3 |
| OC1(S)OC[SiH2]/C1=C1/CO1 | 182 ± 3 |